Computed reactant, transition state and product (gas phase, electronic energies; ±0.6 kcal/mol)

OCSCF → C=O.FCS (loss of formaldehyde)

10
reactant, positions in Å
O -0.237 0.103 1.775
C -0.442 -0.912 0.827
S -1.179 -0.347 -0.733
C 0.096 0.792 -1.225
F 1.300 0.157 -1.487
H 0.658 0.430 1.682
H 0.483 -1.437 0.595
H -1.162 -1.617 1.233
H 0.277 1.524 -0.441
H -0.242 1.288 -2.132

10
transition state, 52.7 kcal/mol above the reactant
O -0.409 -0.832 1.912
C -0.326 -1.544 0.866
S -1.137 0.817 -0.107
C 0.272 1.271 -1.103
F 1.373 0.431 -0.862
H -0.366 0.160 1.477
H 0.327 -1.269 0.051
H -0.811 -2.515 0.892
H 0.593 2.284 -0.872
H 0.038 1.178 -2.161

10
product, +12.3 kcal/mol relative to the reactant
O -0.067 -0.727 1.734
C 0.051 -1.700 1.029
S -1.500 1.235 -0.665
C 0.268 1.266 -0.914
F 0.763 0.050 -1.365
H -1.441 0.663 0.544
H -0.472 -1.781 0.067
H 0.693 -2.542 1.324
H 0.776 1.505 0.015
H 0.480 2.011 -1.676

Changing bonds at start, saddle and product (Å; atoms numbered as listed): O1–H6 0.96, 1.08, 2.29; C2–S3 1.82, 2.68, 3.73; S3–H6 3.13, 1.88, 1.34


C=C(ON)SC(=O)SCC → C=C1ONC(O)(SCC)S1

19
reactant, positions in Å
C 0.977 -1.534 2.888
C 1.294 -0.432 2.209
O 2.606 -0.198 1.900
N 2.749 0.559 0.688
S 0.094 0.819 1.884
C -0.211 0.487 0.159
O 0.209 -0.463 -0.446
S -1.239 1.753 -0.525
C -1.565 1.003 -2.137
C -2.603 -0.103 -2.081
H 1.738 -2.266 3.118
H -0.034 -1.685 3.225
H 3.618 1.054 0.854
H 2.937 -0.143 -0.023
H -1.894 1.832 -2.762
H -0.613 0.639 -2.519
H -3.544 0.267 -1.680
H -2.254 -0.919 -1.452
H -2.784 -0.496 -3.082

19
transition state, 41.1 kcal/mol above the reactant
C 1.366 -1.547 3.413
C 1.075 -0.694 2.438
O 2.102 -0.087 1.718
N 1.656 0.091 0.396
S -0.487 -0.071 1.955
C 0.082 0.099 0.213
O 0.058 -0.945 -0.599
S -0.568 1.680 -0.411
C -0.968 1.210 -2.114
C -2.292 0.479 -2.229
H 2.393 -1.787 3.637
H 0.572 -1.974 4.004
H 2.112 0.934 0.054
H 1.369 -0.861 -0.324
H -0.979 2.156 -2.655
H -0.149 0.605 -2.496
H -3.104 1.087 -1.831
H -2.250 -0.456 -1.676
H -2.507 0.254 -3.274

19
product, +3.2 kcal/mol relative to the reactant
C 1.546 -1.044 3.663
C 1.040 -0.669 2.491
O 1.812 -0.709 1.338
N 1.296 0.216 0.375
S -0.605 -0.157 2.140
C -0.142 -0.005 0.357
O -0.447 -1.140 -0.373
S -0.983 1.434 -0.305
C -0.692 1.183 -2.083
C -1.834 0.465 -2.776
H 2.588 -1.315 3.736
H 0.918 -1.095 4.536
H 1.454 1.141 0.770
H 0.189 -1.820 -0.120
H -0.551 2.185 -2.484
H 0.249 0.648 -2.184
H -2.766 1.014 -2.654
H -1.964 -0.532 -2.363
H -1.626 0.377 -3.843

Bond lengths, start to saddle to product (Å; atoms in order): N4–H14 1.02, 1.23, 2.37; N4–C6 3.01, 1.58, 1.45; O7–H14 2.78, 1.34, 0.96


CCN(CCCl)OC → CC/N=C\CCl.CO (loss of methanol)

20
reactant, positions in Å
C 0.997 -0.936 -1.944
C 0.669 0.279 -1.101
N -0.435 -0.009 -0.191
C -0.932 1.152 0.535
C 0.070 1.901 1.403
Cl 0.958 3.174 0.508
O 0.092 -0.905 0.804
C -0.771 -2.023 0.891
H 1.337 -1.756 -1.315
H 1.789 -0.702 -2.654
H 0.118 -1.263 -2.498
H 1.555 0.613 -0.553
H 0.339 1.107 -1.728
H -1.728 0.788 1.186
H -1.382 1.828 -0.192
H -0.437 2.415 2.214
H 0.808 1.219 1.815
H -1.783 -1.718 1.159
H -0.800 -2.567 -0.053
H -0.361 -2.656 1.675

20
transition state, 57.9 kcal/mol above the reactant
C 0.675 -0.809 -2.093
C 0.641 0.331 -1.099
N -0.705 0.550 -0.626
C -0.881 1.315 0.501
C 0.221 2.157 1.099
Cl 0.611 3.577 0.074
O -0.723 -1.032 0.842
C -0.604 -2.380 1.199
H 0.328 -1.726 -1.620
H 1.687 -0.965 -2.464
H 0.022 -0.595 -2.937
H 1.339 0.158 -0.276
H 0.939 1.273 -1.577
H -0.996 0.359 1.237
H -1.855 1.801 0.505
H -0.100 2.553 2.058
H 1.144 1.604 1.234
H -1.559 -2.910 1.170
H 0.105 -2.872 0.527
H -0.184 -2.448 2.207

20
product, -19.0 kcal/mol relative to the reactant
C 0.165 -0.668 -2.351
C 0.429 0.486 -1.407
N -0.790 0.821 -0.669
C -0.716 1.633 0.306
C 0.527 2.283 0.846
Cl 0.960 3.716 -0.139
O -0.009 -1.357 1.205
C -0.449 -2.482 1.944
H -0.123 -1.556 -1.789
H 1.058 -0.904 -2.927
H -0.641 -0.421 -3.040
H 1.237 0.224 -0.719
H 0.746 1.372 -1.962
H -0.754 -0.980 0.731
H -1.645 1.883 0.812
H 0.369 2.638 1.859
H 1.376 1.609 0.822
H -0.942 -3.219 1.308
H 0.434 -2.940 2.380
H -1.128 -2.199 2.750

Changing bonds at start, saddle and product (Å; atoms numbered as listed): N3–O7 1.44, 2.16, 2.98; C4–H14 1.09, 1.21, 2.65; O7–H14 2.52, 1.47, 0.96